Computed reactions, easiest found (gas phase, electronic energies; reactants and products apart; closed-shell steps only)

reaction, reaction energy, barrier (kcal/mol)
C[C@H]1CC[C@](N)(O)[Si@H]1CO -> C[C@H]1CCC(=O)[Si@H]1CO.N | 8.0 ± 0.7 | 38.5 ± 0.7
C[C@H]1CC[C@](N)(O)[Si@H]1CO -> C[C@H]1CCC(=N)[Si@H]1CO.O | 8.7 ± 0.7 | 55.9 ± 0.7
C[C@H]1CC[C@](N)(O)[Si@H]1CO -> C[C@H]1CC[C@](N)(O)[Si@@H](O)C1 | -49.3 ± 0.7 | 61.3 ± 0.8
C[C@H]1CC[C@](N)(O)[Si@H]1CO -> CC1CCC(N)=[Si]1CO.O | 30.9 ± 0.7 | 61.7 ± 0.7
C[C@H]1CC[C@](N)(O)[Si@H]1CO -> C[C@H]1CC[C@](N)(O)[Si@@]1(C)O | -52.1 ± 0.7 | 62.9 ± 0.7
CC(=O)[C@]1(C#N)CN[C@@H]1C -> C=NC(C)/C(C#N)=C(/C)O | -7.3 ± 0.7 | 31.1 ± 0.7
CC(=O)[C@]1(C#N)CN[C@@H]1C -> C/C=[NH+]\C/C(C#N)=C(/C)[O-] | 13.8 ± 0.7 | 33.0 ± 0.7
CC(=O)[C@]1(C#N)CN[C@@H]1C -> C=[NH+]C(C)/C(C#N)=C(/C)[O-] | 16.9 ± 0.7 | 40.7 ± 0.7
CC(=O)[C@]1(C#N)CN[C@@H]1C -> CC1=C(C#N)C(C)NCO1 | -16.1 ± 0.7 | 40.8 ± 0.7
CC(=O)[C@]1(C#N)CN[C@@H]1C -> C=C=O.CC1NCC1=C=N | 57.0 ± 0.7 | 78.5 ± 0.7
CC=C=CN=S.Cl[C@H]1[C@@H]2N[C@H]12 -> C/C=C(\C=N/S)N1[C@H]2C(Cl)[C@@H]21 | -48.9 ± 2.1 | 6.7 ± 2.1
CC=C=CN=S.Cl[C@H]1[C@@H]2N[C@H]12 -> C/C=C(/C=N\[S-])[NH+]1C2C(Cl)C21 | -14.1 ± 2.2 | 11.7 ± 2.1
CC=C=CN=S.Cl[C@H]1[C@@H]2N[C@H]12 -> C/C=C(/C=N\S)N1[C@H]2C(Cl)[C@@H]21 | -49.2 ± 2.1 | 12.9 ± 2.1
CC=C=CN=S.Cl[C@H]1[C@@H]2N[C@H]12 -> C/C=C\C=N/SC1(Cl)[C@H]2N[C@@H]21 | -44.6 ± 2.1 | 33.3 ± 2.1
CC=C=CN=S.Cl[C@H]1[C@@H]2N[C@H]12 -> CC=C=C[N-]S/C=[NH+]\C=C\Cl | -53.4 ± 2.1 | 33.4 ± 2.2
C[C@]1(F)C=N[C@H]2C[C@H]21 -> CC1=CCC=NC1F | -11.6 ± 0.6 | 53.9 ± 0.6
C[C@]1(F)C=N[C@H]2C[C@H]21 -> C=C/C=N\C=C(\C)F | 10.4 ± 0.6 | 55.2 ± 0.6
C[C@]1(F)C=N[C@H]2C[C@H]21 -> C=C1C=N[C@H]2C[C@@H]12.F | 12.2 ± 0.6 | 56.5 ± 0.6
C[C@]1(F)C=N[C@H]2C[C@H]21 -> C=C/C=N\C=C(/C)F | 8.2 ± 0.6 | 63.5 ± 2.1
C[C@]1(F)C=N[C@H]2C[C@H]21 -> CC1=CC(CF)N=C1 | -11.1 ± 0.6 | 71.6 ± 0.6
C[C@]1(F)C=N[C@H]2C[C@H]21 -> CC1(F)C=NC=CC1 | -10.4 ± 0.6 | 98.2 ± 0.6
CCSCC(C)(N)N -> CCSCC(C)=N.N | 11.7 ± 0.6 | 57.8 ± 0.6
CCSCC(C)(N)N -> CCS/C=C(/C)N.N | 10.4 ± 0.6 | 65.0 ± 0.6
CCSCC(C)(N)N -> CC(=N)N.CCSC | 9.9 ± 0.6 | 70.2 ± 0.6
CCSCC(C)(N)N -> C.CCSCC(=N)N | 5.6 ± 0.6 | 91.5 ± 0.6
CC#C/N=C(O)\N=C/C -> CC1=C=NC(O)=NC1C | 5.8 ± 0.6 | 21.0 ± 0.7